Computed reactions and barriers (gas phase, no zero-point energy; from a machine-learned potential, ±0.6 kcal/mol)

reactant: N/C([CH2:3][O:2]C#[CH:1])=[CH:4]\O
product: NC(=[CH2:3])[CH:4](O)[CH:1]=C=[O:2]
bonds: broken O2–C3; formed C1–C4
barrier: 19 kcal/mol
reaction energy: -38 kcal/mol

reactant: N/[C:3](=C\[OH:4])CO[C:2]#[CH:1]
product: N[C:3]1(C=[O:4])CO[C:2]1=[CH2:1]
bonds: broken O4–H5; formed C1–H5, C2–C3
barrier: 37 kcal/mol
reaction energy: -28 kcal/mol